Computed activation energies (electronic energies, gas phase; relative to the pair in contact; closed-shell steps only; machine-learned potential)

reaction, barrier (kcal/mol)
C=C(C)C(=O)OC.[Cl-] -> C=C(C)C(=O)[O-].CCl | 63.0 ± 0.6
C=C(C)C(=O)OC.[Cl-] -> C=C([CH2-])C(=O)OC.Cl | 68.1 ± 2.1
C=C(C)C(=O)OC.[Cl-] -> C=C(C)Cl.CO[C-]=O | 78.4 ± 0.6
C=C(C)F.[Cl-] -> C=C(C)Cl.[F-] | 59.2 ± 0.3
C=C(C)F.[Cl-] -> C#CC.Cl.[F-] | 63.3 ± 0.3
C=C(C)F.[Cl-] -> C=[C-]F.CCl | 77.9 ± 0.3